Loss of water, calculated (electronic energies, gas phase; closed-shell steps only; ±0.6 kcal/mol)

barrier in kcal/mol
C[C@@H](P)[C@@H](O)S>>C/C(P)=C/S.O  69.1
CC=C=CC(N)O>>CC=C=C=CN.O  63.6
C[C@@H]1C=C[C@@](F)(CCO)[C@@H]1C>>C=C[C@]1(F)C=C[C@@H](C)[C@H]1C.O  72.1
C=NC(C)(C(=N)O)N(C)C>>C=NC(C)(C#N)N(C)C.O  68.9
COC(C)(CS)PCO>>C=PC(C)(CS)OC.O  49.6
CNC(O)CCCN>>C/N=C\CCCN.O  51.5